Computed activation energies (electronic energies, gas phase; relative to separate molecules; ±0.7 kcal/mol)

CC1=CC1(C)NN
1. C=C(C)/C(C)=N/N; activation energy 27.9 kcal/mol
2. C=C1C=C1C.NN; activation energy 53.7 kcal/mol
C=CSC(C)(C)OC(C)S
1. C=CSC(C)(C)O.CC=S; activation energy 38.1 kcal/mol
2. C=C(C)OC(C)S.CC=S; activation energy 48.9 kcal/mol
3. CC1OC(C)(C)SCCS1; activation energy 57.4 kcal/mol
4. C=COC(C)(C)SC=C.S; activation energy 60.4 kcal/mol  (loss of hydrogen sulfide)
5. C=CSC(C)(C)OCCS; activation energy 89.5 kcal/mol
6. C#C.CC(S)OC(C)(C)S; activation energy 89.7 kcal/mol  (loss of acetylene)
7. CC1(S)CCSC(C)(C)O1; activation energy 98.8 kcal/mol
COC(=N)C=O.N[C@H]1O[C@H]1C=O
1. COC(=N)[C@@H](O)N[C@H]1O[C@H]1C=O; activation energy 36.5 kcal/mol  (addition)
2. CO[C]N[C@H](O)[C@@H]1O[C@@H]1N.[C-]#[O+]; activation energy 40.2 kcal/mol
3. COC(=N)[C@H](O)O/C=C1/O[C@@H]1N; activation energy 46.0 kcal/mol  (addition)